Calculated reactions and barriers (gas phase, electronic energies; reactants and products apart; closed-shell steps only; machine-learned potential)

CC(C)C(=C=[N:2][CH:3](O)[NH2:4])C#[CH:1]>>CC(C)C(=C=[CH2:1])C#[N:2].O[CH:3]=[NH:4]
broken N2–C3, N4–H5; formed C1–H5
Ea = 19.8 ± 0.8 kcal/mol, reaction energy -16.0 ± 0.8 kcal/mol

C#CC(=C=[N:1][CH:2](N)[OH:3])C(C)C>>C#CC(=C=[NH:1])C(C)C.N[CH:2]=[O:3]
broken N1–C2, O3–H4; formed N1–H4
Ea = 28.6 ± 0.8 kcal/mol, reaction energy -0.7 ± 0.8 kcal/mol

C#C[C:1](=C=[N:2]C(N)O)[CH:3](C)[CH3:4]>>C#C[C:1]#C[NH:2]C(N)O.C[CH:3]=[CH2:4]
broken C1–C3, C4–H5; formed N2–H5
Ea = 62.0 ± 0.8 kcal/mol, reaction energy 34.9 ± 0.8 kcal/mol

CC1(C)C[P:1]1F.F/C=C1/[O:2][PH:3]1>>CC1(C)C[P:1]12(F)[O:2]/C(=C/F)[PH:3]2
broken O2–P3; formed P1–O2, P1–P3
Ea = 26.1 ± 2.1 kcal/mol, reaction energy -22.3 ± 0.8 kcal/mol

CC1(C)C[P:1]1F.F/C=[C:2]1/O[PH:3]1>>CC1(C)C[P:1]12(F)/[C:2](=C\F)O[PH:3]2
broken C2–P3; formed P1–C2, P1–P3
Ea = 42.1 ± 2.1 kcal/mol, reaction energy -9.9 ± 0.8 kcal/mol

CC1(C)[CH2:1][P:2]1F.F/[CH:3]=[C:4]1/OP1>>CC1(C)[CH2:1][C@:4]2(OP2)[C@@H:3](F)[P:2]1F
broken C1–P2; formed C1–C4, P2–C3
Ea = 57.5 ± 2.1 kcal/mol, reaction energy -53.3 ± 0.8 kcal/mol

CN(C)[CH:3]=[CH2:2].C[Si](C)(Cl)C[CH3:1]>>CN(C)[CH:3]([CH2:1]C[Si](C)(C)Cl)[CH3:2]
broken C1–H4; formed C1–C3, H4–C2
Ea = 77.7 ± 0.8 kcal/mol, reaction energy -19.1 ± 0.8 kcal/mol

CC[Si](C)(Cl)[CH3:1].CN(C)[CH:3]=[CH2:2]>>CC[Si](C)(Cl)[CH2:1][CH2:2][CH2:3]N(C)C
broken C1–H4; formed C1–C2, H4–C3
Ea = 94.3 ± 0.8 kcal/mol, reaction energy -16.6 ± 0.8 kcal/mol